Calculated barriers (gas phase, no zero-point energy; relative to separate molecules; machine-learned potential, ±0.04 eV)

O=CCC1[CH:1]=[CH:2]1.O=[C:5]1N[PH:4]C1=[CH2:3]>>O=CC[C@H]1[C@H:1]([CH2:3]C2=[P:4]3=[NH+][C@:5]23[O-])[CH2:2]1
broken P4–H6; formed C1–C3, C2–H6, P4–C5
activation energy 0.76 eV

C=C1P[NH:3][C:4]1=O.O=CCC1[CH:1]=[CH:2]1>>C=C1P[NH:3][C@@H:2]2[C@H](CC=O)[C@@H:1]2[C:4]1=O
broken N3–C4; formed C1–C4, C2–N3
activation energy 2.20 eV

N1[PH:3]C(=[CH2:2])[C:4]1=[O:5].O=C[CH2:1]C1C=C1>>O=C[CH:1](C1C=C1)[CH2:2]C1=[PH:3]2N[C:4]12[OH:5]
broken C1–H6; formed C1–C2, H6–O5, P3–C4
activation energy 2.41 eV